Isomers by computed energy, kcal/mol (gas phase, electronic energies; best shapes found; machine-learned potential, ±0.6 kcal/mol)

| isomer | energy |
|---|---|
| C/C=C/B1CN1 | 0.0 |
| C=C(C)B1CN1 | 1.6 |
| CC#C[BH-]1C[NH2+]1 | 10.6 |
| CC1=CB1CN | 13.3 |
| C=CC=BCN | 33.1 |

---

| isomer | energy |
|---|---|
| O=C(S)C1(F)CCCO1 | 0.0 |
| O=C(F)C1(S)CCCO1 | 0.9 |
| O=C(F)[C@@H]1OCC[C@@H]1S | 2.7 |
| CCCOC(=S)C(=O)F | 7.4 |
| C=CCC(O)(S)C(=O)F | 8.9 |
| O=C(F)C(=S)CCCO | 10.4 |
| C=CCO/C(S)=C(\O)F | 42.1 |

---

| isomer | energy |
|---|---|
| CC(CC#N)CCF | 0.0 |
| [C-]#[N+]C(C)(C)CCF | 19.3 |
| [C-]#[N+]C(C)CCCF | 20.6 |
| N=C1CC(CCF)C1 | 22.7 |
| CC(C=C=N)CCF | 27.5 |
| CC1(CCF)CC1=N | 37.8 |
| C[C@@H]1C[C]N[C@@H]1CF | 40.6 |

---

| isomer | energy |
|---|---|
| N[C@@H]1C=CC[C@]1(S)Br | 0.0 |
| C/C=C\C(N)C(=S)Br | 12.6 |
| NC1C=CC[C-]1[SH+]Br | 24.7 |

---

| isomer | energy |
|---|---|
| C/C=N\B1SC[C@@H](C)[C@@H]1Cl | 0.0 |
| C/C=N\B(SC)/C(Cl)=C/C | 17.1 |
| C=CN1B(SC)C1(Cl)CC | 41.5 |
| C=CC1(Cl)B(SC)N1CC | 44.2 |

---

| isomer | energy |
|---|---|
| C[C@H]1CPC[C@H]1[C@@H](N)O | 0.0 |
| C[C@H]1CO[C@H](N)[C@@H]1CP | 12.6 |
| C=C(C)[C@@H](CP)[C@@H](N)O | 20.1 |

---

| isomer | energy |
|---|---|
| CC1C=C(N)C1=S | 0.0 |
| C/C=C\C(=N)C=S | 3.8 |
| C/C=C\C(N)=C=S | 9.7 |
| CC/C=C1\NC1=S | 27.4 |
| C=C/C=C(/N)[C]S | 43.1 |

---

| isomer | energy |
|---|---|
| CSSC#N | 0.0 |
| CSN=C=S | 6.9 |
| C=[SH]#[N+][C-]=S | 48.8 |

---

| isomer | energy |
|---|---|
| COC(C)(S)N=O | 0.0 |
| COC1(C)SN1O | 2.1 |
| COC(C)([S-])[NH+]=O | 9.7 |

---

| isomer | energy |
|---|---|
| C[C@@H]1C(Cl)=C(N)C=C[C@@H]1Cl | 0.0 |
| CC1CC=CC(=N)C1(Cl)Cl | 1.0 |
| CC1C=CC=C(N)C1(Cl)Cl | 3.3 |
| CC1C=CCC(=N)C1(Cl)Cl | 4.7 |
| CC1=CC=CC(N)C1(Cl)Cl | 5.7 |